Loss of methane, calculated (gas phase, no zero-point energy; products apart, ions in contact; closed-shell steps only; machine-learned potential)

barrier, reaction energy in kcal/mol
CP(C)CC#[O+] → C.C/P=C\C#[O+]: 53.8 ± 0.4, 22.0 ± 0.4
C=C(C)/C(=N/PC(C)C)OC → C.C=C(C)C(=O)/N=P/C(C)C: 64.5 ± 0.8, -0.1 ± 0.8
CC1(C)[BH2-][OH+]1 → C.CC1=[O+][BH2-]1: 71.1 ± 0.4, 13.2 ± 0.4
C/C=C(\C)C(C)(N)N(C)C → C.C/C=C(\C)C(=N)N(C)C: 75.0 ± 0.7, 3.5 ± 0.7
C[C@@H]1[C@@H](O)CNC1(C)C → C.CC1=NC[C@H](O)[C@H]1C: 81.5 ± 2.1, 8.2 ± 0.6
CC1=C[C@@H](OCCF)[C@H](C)N1 → C.CC1=CC(OCCF)C=N1: 86.5 ± 2.1, 21.0 ± 0.8
CO[SiH](C)CCN → C.C[Si]1([O-])CC[NH2+]1: 86.8 ± 0.5, 0.2 ± 0.5
CC(=O)NCN=C=N → C.N=C=NCN=C=O: 87.5 ± 0.6, 18.7 ± 0.6
CC[Si@@H](Cl)[C@H](C)C(C)=O → C.CC[SiH](Cl)C(C)=C=O: 88.8 ± 0.6, 19.1 ± 0.6
C=C(O)C(P)C(C)(C)O → C.C=C(O)C(P)C(C)=O: 91.7 ± 0.6, 10.9 ± 0.6
CC[C@@H](C)[C@@H](C)O[C@@H](O)CF → C.C/C=C/[C@@H](C)O[C@@H](O)CF: 93.4 ± 2.2, 18.1 ± 0.8
CC(F)(Cl)NO → C.O/N=C(/F)Cl: 108.9 ± 0.5, 18.4 ± 0.4
CC[C@@H](C)[C@@H](C)O[C@@H](O)CF → C.CC/C(C)=C/OC(O)CF: 118.4 ± 0.8, 19.9 ± 0.8